Lowest calculated barriers found (electronic energies, gas phase; relative to separate molecules; closed-shell steps only)

Reactant: CCONC#N.O=S1NC=NO1
Product: CCONC1=NC2[N-]O[S+](N2)O1
Barrier: 227 ± 4 kJ/mol
Reaction energy: 179 ± 4 kJ/mol


Reactant: NC[C@H](C=O)C[C@@H]1CO1
Product: O[C@H]1NC[C@H]1C[C@@H]1CO1
Barrier: 213 ± 3 kJ/mol
Reaction energy: 53 ± 3 kJ/mol

Reactant: NC[C@H](C=O)C[C@@H]1CO1
Product: NCC(C=O)CCC=O
Barrier: 248 ± 9 kJ/mol
Reaction energy: -89 ± 3 kJ/mol

Reactant: NC[C@H](C=O)C[C@@H]1CO1
Product: N=C[C@H](CO)C[C@@H]1CO1
Barrier: 250 ± 3 kJ/mol
Reaction energy: 23 ± 3 kJ/mol

Reactant: NC[C@H](C=O)C[C@@H]1CO1
Product: CC(=O)CC(C=O)CN
Barrier: 270 ± 9 kJ/mol
Reaction energy: -117 ± 3 kJ/mol

Reactant: NC[C@H](C=O)C[C@@H]1CO1
Product: NCC(C=O)/C=C\CO
Barrier: 281 ± 3 kJ/mol
Reaction energy: -32 ± 3 kJ/mol

Reactant: NC[C@H](C=O)C[C@@H]1CO1
Product: NC/C(=C\O)CC1CO1
Barrier: 314 ± 3 kJ/mol
Reaction energy: 16 ± 3 kJ/mol